Calculated reactions, lowest barriers found (gas phase, no zero-point energy; reactants and products apart; closed-shell steps only; machine-learned potential)

Start: S=C1CN=C=CC=N1

| product | barrier (kcal/mol) | reaction energy (kcal/mol) | kind |
|---|---|---|---|
| C1=CC2=NCC(=N1)S2 | 49.1 ± 0.6 | 40.2 ± 0.6 | ring closure (ring of 5) |
| SC1=NC=CC2=NC12 | 49.8 ± 0.6 | 1.0 ± 0.6 |  |
| C1=CCN=C2SC2N=1 | 68.1 ± 0.6 | 19.8 ± 0.6 |  |

* * *

Start: N=C(F)C(=O)C(=O)F

| product | barrier (kcal/mol) | reaction energy (kcal/mol) | kind |
|---|---|---|---|
| N=C(F)C(=O)F.[C-]#[O+] | 40.5 ± 0.6 | -3.4 ± 0.6 | loss of carbon monoxide |
| O=C(F)N[C]F.[C-]#[O+] | 54.8 ± 0.6 | 26.1 ± 0.6 | loss of carbon monoxide |
| N=C1OC(F)(F)C1=O | 56.3 ± 0.6 | 13.4 ± 0.6 |  |
| O=C(F)C1(O)N=C1F | 56.4 ± 2.1 | 30.1 ± 0.6 |  |
| F.N#CC(=O)C(=O)F | 58.9 ± 0.6 | 7.8 ± 0.6 | loss of hydrogen fluoride |
| O=C1C(F)=NC1(O)F | 60.6 ± 0.6 | 18.7 ± 0.6 |  |
| O=C(F)[C@@]12N[C@]1(F)O2 | 83.5 ± 0.6 | 75.6 ± 0.6 |  |

* * *

Start: [BH3-]O[N+](=O)/C=C/O

| product | barrier (kcal/mol) | reaction energy (kcal/mol) | kind |
|---|---|---|---|
| BO/[N+]([O-])=C\CO | 15.8 ± 0.5 | -32.5 ± 0.6 | [1,5] hydrogen shift |
| [BH3-]O[N+]1=CC(O)O1 | 37.3 ± 0.5 | 17.1 ± 0.5 | ring closure (ring of 4) |
| [BH3-]O[N+]([O-])=C=C[OH2+] | 82.9 ± 0.5 | 77.8 ± 0.5 | [1,3] hydrogen shift |

* * *

Start: C1=CSC=NO1.OC/C=C/CF

| product | barrier (kcal/mol) | reaction energy (kcal/mol) | kind |
|---|---|---|---|
| O/C=C\[C@@H](CF)[C@H]1CON=CS1 | 35.7 ± 0.8 | -31.8 ± 0.8 | addition |
| FC/C=C/COC1NOC=CS1 | 47.7 ± 0.8 | -7.8 ± 0.9 | addition |

* * *

Start: C#C[C@@H](CCl)[C@H]1CCNS1

| product | barrier (kcal/mol) | reaction energy (kcal/mol) | kind |
|---|---|---|---|
| C1=CSNC1.C=C=CCCl | 57.5 ± 0.7 | 24.6 ± 0.7 |  |
| C#C/C(=C\CCNS)CCl | 65.3 ± 0.7 | 16.3 ± 0.7 |  |
| C#C[C@@](C)(Cl)[C@H]1CCNS1 | 70.3 ± 0.8 | -1.5 ± 0.7 |  |
| Cl/C=C1\C[C@H]1[C@H]1CCNS1 | 80.0 ± 2.1 | 4.6 ± 0.7 |  |

* * *

Start: C/C=C(C)\C(C)=N\O

| product | barrier (kcal/mol) | reaction energy (kcal/mol) | kind |
|---|---|---|---|
| C=C/C(C)=C(/C)NO | 36.9 ± 0.6 | 14.5 ± 0.6 | [1,5] hydrogen shift |
| C/C=C(C)\C(C)=[NH+]\[O-] | 54.7 ± 0.6 | 8.3 ± 0.6 | [1,2] hydrogen shift |
| C.C/C=C(/C)C#[N+][O-] | 74.0 ± 0.6 | 26.1 ± 0.6 | loss of methane |
| C.C=CC(C)=C=NO | 94.2 ± 0.6 | 40.1 ± 0.6 | loss of methane |

* * *

Start: COC#CC(OC)OCC=O

| product | barrier (kcal/mol) | reaction energy (kcal/mol) | kind |
|---|---|---|---|
| COC=C=COC.O=CC=O | 39.6 ± 0.4 | 3.4 ± 0.5 |  |
| C=O.COC=C=COCC=O | 43.8 ± 0.4 | 2.9 ± 0.5 | loss of formaldehyde |
| COC1=C=C(OC)OCCO1 | 48.4 ± 0.5 | -15.1 ± 0.4 |  |
| C=O.COC=C=C(C=O)OC | 55.6 ± 2.1 | 3.1 ± 0.5 | loss of formaldehyde |
| COC#CC(OC)O/C=C/O | 71.8 ± 0.4 | 10.8 ± 0.4 | [1,3] hydrogen shift |
| COC#CC=O.COCC=O | 78.2 ± 0.5 | 9.0 ± 0.4 |  |

* * *

Start: CCC1(C(=O)F)C=NN1

| product | barrier (kcal/mol) | reaction energy (kcal/mol) | kind |
|---|---|---|---|
| CC/C(=C/N=N)C(=O)F | 29.2 ± 0.6 | -5.7 ± 0.7 | ring opening |
| C#N.CCC(=N)C(=O)F | 40.8 ± 2.1 | -22.2 ± 0.7 | retro-[2+2] cycloaddition |
| C#[N+]N/C(CC)=C(\[O-])F | 50.0 ± 0.6 | 49.0 ± 2.1 | ring opening |
| CC[C@@]12N=N[C@@H]1[C@@]2(O)F | 59.2 ± 0.7 | 43.4 ± 0.7 |  |
| CCC1(C(=O)F)C=[NH+][N-]1 | 69.5 ± 0.6 | 25.8 ± 0.6 | [1,2] hydrogen shift |

* * *

Start: C=C(C)[SiH2]Cl

| product | barrier (kcal/mol) | reaction energy (kcal/mol) | kind |
|---|---|---|---|
| CC(C)=[SiH]Cl | 69.0 ± 0.4 | 22.4 ± 0.3 | [1,3] hydrogen shift |
| CC(=[SiH2])CCl | 79.3 ± 0.4 | 56.5 ± 0.3 | [1,3] shift of a group |
| CC1=C[SiH2]1.Cl | 80.7 ± 0.3 | 66.7 ± 0.3 | loss of hydrogen chloride |
| C=C1C[SiH2]1.Cl | 86.3 ± 0.3 | 73.3 ± 0.3 | loss of hydrogen chloride |
| CC1=C[SiH]1Cl.[H][H] | 90.1 ± 0.4 | 46.0 ± 0.3 | loss of hydrogen |
| CC1(Cl)C[SiH2]1 | 90.5 ± 0.4 | 48.0 ± 0.3 |  |
| C=C1C[SiH]1Cl.[H][H] | 103.3 ± 0.5 | 55.2 ± 0.3 | loss of hydrogen |

* * *

Start: OC1CON=C(B2C=C2)C1

| product | barrier (kcal/mol) | reaction energy (kcal/mol) | kind |
|---|---|---|---|
| N#CCC(O)COB1C=C1 | 37.2 ± 0.7 | -56.1 ± 0.7 |  |
| C1=CC(B2C=C2)=NOC1.O | 61.1 ± 0.7 | 13.1 ± 0.7 | loss of water |
| C=C(N=O)B1C=C1.C=CO | 63.8 ± 0.7 | 45.6 ± 0.7 | retro-[4+2] cycloaddition |
| C1=CB1[C@@H]1C[C@@H]2CON1O2 | 82.7 ± 2.1 | 32.0 ± 0.7 |  |
| O[C@@H]1CC(B2C=C2)=N[C@H]1O | 85.4 ± 2.2 | -31.1 ± 0.7 |  |
| C=[B-]1C=[O+]C2CON=C1C2 | 92.4 ± 0.7 | 20.7 ± 0.7 |  |

* * *

Start: CCC/C(CC)=C(/N)Br

| product | barrier (kcal/mol) | reaction energy (kcal/mol) | kind |
|---|---|---|---|
| Br.CCCC(=C=N)CC | 33.3 ± 0.7 | 24.0 ± 0.6 | loss of hydrogen bromide |
| C/C=C(/CCC)C(=N)Br.[H][H] | 64.0 ± 0.6 | 27.4 ± 0.6 | loss of hydrogen |
| CCCC(CC)C(=N)Br | 66.8 ± 0.6 | -5.5 ± 0.6 | [1,3] hydrogen shift |
| C.C=C(CCC)C(=N)Br | 68.0 ± 0.6 | 11.3 ± 0.6 | loss of methane |

* * *

Start: CO[C@@]12CC[C@]1(F)S2

| product | barrier (kcal/mol) | reaction energy (kcal/mol) | kind |
|---|---|---|---|
| COC1(C(F)=S)CC1 | 36.6 ± 0.6 | -6.0 ± 0.6 |  |
| COC1(F)CCC1=S | 37.8 ± 0.6 | -11.6 ± 0.6 |  |
| COC(=S)C1(F)CC1 | 45.5 ± 0.6 | -14.0 ± 0.6 |  |
| COC1=CCC1(F)S | 49.7 ± 0.6 | -3.5 ± 0.6 |  |
| COC1(S)CC=C1F | 60.6 ± 0.6 | 2.0 ± 0.6 |  |